Easiest reactions found, calculated (gas phase, electronic energies; reactants and products apart; closed-shell steps only; machine-learned potential)

**C[Si@@H]1C[C@@]1(N)F**

| product | barrier (kJ/mol) | reaction energy (kJ/mol) | kind |
|---|---|---|---|
| C[SiH](F)C[C]N | 87 ± 2 | -141 ± 2 |  |
| C[SiH](C)C(=N)F | 158 ± 2 | -122 ± 2 |  |

**CONCN.FC1=CCNC1**

| product | barrier (kJ/mol) | reaction energy (kJ/mol) | kind |
|---|---|---|---|
| CON[C@@H](N)[C@@]1(F)CCNC1 | 342 ± 4 | -130 ± 3 | addition |
| CON(CN)[C@@H]1CNC[C@H]1F | 357 ± 3 | -99 ± 3 | addition |

**CCNCC(C)O**

| product | barrier (kJ/mol) | reaction energy (kJ/mol) | kind |
|---|---|---|---|
| C=CCNCC.O | 306 ± 2 | 77 ± 2 | loss of water |
| C/C=C/NCC.O | 320 ± 2 | 48 ± 2 | loss of water |
| CC=O.CCNC | 397 ± 2 | 75 ± 2 | loss of acetaldehyde |
| C=NCC.CCO | 456 ± 2 | 103 ± 2 | loss of ethanol |

**O=C(Cl)OCF**

| product | barrier (kJ/mol) | reaction energy (kJ/mol) | kind |
|---|---|---|---|
| FCCl.O=C=O | 252 ± 2 | -56 ± 2 | loss of carbon dioxide |
| C=O.O=C(F)Cl | 269 ± 2 | 90 ± 2 | loss of formaldehyde |
| O=CCl.O=CF | 337 ± 2 | 41 ± 2 |  |

**[O-]C1=C=[NH+]CO1**

| product | barrier (kJ/mol) | reaction energy (kJ/mol) | kind |
|---|---|---|---|
| O=C1C=NCO1 | 190 ± 2 | -165 ± 2 | [1,2] hydrogen shift |
| O=C=C1NCO1 | 255 ± 2 | 131 ± 2 | [1,2] shift of a group |
| O=C1O[C@@H]2N[C@H]12 | 274 ± 2 | 21 ± 2 |  |
| C=[NH+]C1=C([O-])O1 | 289 ± 9 | 165 ± 2 | [1,3] shift of a group |

**CO[C@@H]1C(F)=N[C@H]1C**

| product | barrier (kJ/mol) | reaction energy (kJ/mol) | kind |
|---|---|---|---|
| C/C=N/C(F)=C/OC | 125 ± 2 | -13 ± 2 | ring opening |
| C/C=C/OC.N#CF | 246 ± 2 | 91 ± 2 | retro-[2+2] cycloaddition |
| C=O.CC1C=C(F)N1 | 256 ± 2 | 92 ± 2 | loss of formaldehyde |

**C=C1OC(=O)/C(=C\N)C1N=S**

| product | barrier (kJ/mol) | reaction energy (kJ/mol) | kind |
|---|---|---|---|
| C=C1OC(O)=C(C=N)C1N=S | 74 ± 9 | 72 ± 9 | [1,5] hydrogen shift |
| C=C1OC(=O)[C@@H](C=N)[C@H]1N=S | 271 ± 9 | 48 ± 9 | [1,3] hydrogen shift |

**CSN(S)OC(N)N**

| product | barrier (kJ/mol) | reaction energy (kJ/mol) | kind |
|---|---|---|---|
| CSN=S.NC(N)O | 136 ± 2 | -73 ± 2 |  |
| CSN(O)S.N=CN | 142 ± 3 | 58 ± 2 |  |
| CS.NC(N)ON=S | 175 ± 2 | 34 ± 2 | loss of methanethiol |

**CC(=O)SC(C)(C)C(=O)O**

| product | barrier (kJ/mol) | reaction energy (kJ/mol) | kind |
|---|---|---|---|
| CC1(O)OC(=O)C(C)(C)S1 | 191 ± 3 | 18 ± 3 |  |
| CC(=O)OC(=O)C(C)(C)S | 204 ± 3 | 32 ± 3 |  |
| C=C(C)C(=O)O.CC(O)=S | 213 ± 3 | 99 ± 3 |  |
| C=C(O)SC(C)(C)C(=O)O | 295 ± 3 | 82 ± 3 | [1,3] hydrogen shift |
| CC(=O)SC(C)C.O=C=O | 310 ± 3 | -30 ± 3 | loss of carbon dioxide |

**ClOPCBr**

| product | barrier (kJ/mol) | reaction energy (kJ/mol) | kind |
|---|---|---|---|
| O=[PH](Cl)CBr | 64 ± 9 | -301 ± 2 | [1,2] shift of a group |
| CP(Br)OCl | 235 ± 2 | -114 ± 1 |  |
| Br.C=POCl | 241 ± 8 | 73 ± 2 | loss of hydrogen bromide |

**N=C(O)C(N)=O.ON1C/C1=C\S**

| product | barrier (kJ/mol) | reaction energy (kJ/mol) | kind |
|---|---|---|---|
| N=C(O)[C@@](N)(O)[C@@]1(C=S)CN1O | 117 ± 4 | -42 ± 4 | addition |

**C=C[C@@H](F)C[C@H](C)CCC**

| product | barrier (kJ/mol) | reaction energy (kJ/mol) | kind |
|---|---|---|---|
| C=C=CCC(C)CCC.F | 307 ± 3 | 101 ± 3 | loss of hydrogen fluoride |
| CC[C@@H]1[C@@H](C)[C@@H](F)C[C@@H]1C | 389 ± 3 | -80 ± 3 |  |
| C[C@@H]1CC[C@@H](F)C[C@H](C)C1 | 424 ± 3 | -78 ± 3 |  |
| C=CC(C)F.C=CCCC | 480 ± 3 | 98 ± 3 |  |